Isomers by computed energy, kcal/mol (gas phase, electronic energies; best shapes found; ±0.5 kcal/mol)

C=NNBC < BN(C)N=C < C=N[NH+]1[BH2-]C1 < C=[N+]=N[BH2-]C
0, 16, 42, 52